Calculated barriers (electronic energies, gas phase; ±0.6 kcal/mol)

product, barrier (kcal/mol)

Start: CCC(N)(Br)CC=C(Cl)Cl
CCC(=[NH2+])CC=C(Cl)Cl.[Br-]	16.7  (dissociation)
C=CC(Cl)Cl.CCC(=N)Br	60.0
CCC(N)(Br)CC#CCl.Cl	84.2  (loss of hydrogen chloride)

Start: CCN(C(C)C)C(O)S
CCN(C=O)C(C)C.S	15.7  (loss of hydrogen sulfide)
CC[NH+](C(C)C)C(O)[S-]	22.6  ([1,3] hydrogen shift)
CCN(C=S)C(C)C.O	33.7  (loss of water)
C=C.CC(C)NC(O)S	72.1  (loss of ethylene)
C=CC.CCNC(O)S	72.7  (loss of propene)
CCCN(CC)C(O)S	108.6

Start: CC(C)(O)C(=N)S
CC(C)(O)C(N)=S	30.9  ([1,3] hydrogen shift)
CC(C)=O.S.[C-]#[NH+]	62.8
C=C(C)C(=N)S.O	73.0  (loss of water)
CC(C)=O.N=CS	90.7  (loss of acetone)
CC(C)(S)C(=N)O	91.3